Computed reactions, easiest found (gas phase, electronic energies; relative to the pair in contact; products in contact; machine-learned potential)

C#Cc1ccco1.CC#[O+]
1. CC(=O)C=C=C1C=CC=[O+]1; ΔE -16.3 ± 0.4 kcal/mol   Ea = 3.0 ± 0.4 kcal/mol
2. C#CC1C=CC=[O+]1.C=C=O; ΔE 21.1 ± 0.4 kcal/mol   Ea = 27.0 ± 0.4 kcal/mol

C#Cc1ccc(Cl)cc1.[OH-]
1. C#Cc1c[c-]c(Cl)cc1.O; ΔE -5.1 ± 0.7 kcal/mol   Ea = 0.6 ± 0.7 kcal/mol

C#Cc1ccc([N+](=O)[O-])cc1.[BH4-]
1. O=[N+]([O-])c1ccc(C2[BH2-]C2)cc1; ΔE -55.9 ± 0.8 kcal/mol   Ea = 14.9 ± 0.8 kcal/mol
2. C#Cc1ccc(N=O)cc1.[BH3-]O; ΔE -34.5 ± 0.8 kcal/mol   Ea = 26.7 ± 2.2 kcal/mol

C#CCC#C.[Cl-]
1. C#CC/[C-]=C/Cl; ΔE 34.7 ± 0.4 kcal/mol   Ea = 37.5 ± 0.4 kcal/mol
2. C#CCCl.[C-]#C; ΔE 56.5 ± 0.4 kcal/mol   Ea = 62.7 ± 0.4 kcal/mol

C#CCO.C=C[O-]
1. C=CO.[C-]#CCO; ΔE 10.3 ± 0.3 kcal/mol   Ea = 10.9 ± 0.3 kcal/mol
2. C#CC[O-].CC=O; ΔE 13.5 ± 0.3 kcal/mol   Ea = 16.5 ± 0.3 kcal/mol
3. [CH-]=C(CO)OC=C; ΔE 21.9 ± 0.3 kcal/mol   Ea = 22.3 ± 0.3 kcal/mol
4. O=CC/C=[C-]\CO; ΔE 3.8 ± 0.3 kcal/mol   Ea = 24.3 ± 0.3 kcal/mol
5. C=CO/C=[C-]\CO; ΔE 21.1 ± 0.3 kcal/mol   Ea = 25.6 ± 0.3 kcal/mol
6. CC=O.[CH-]=C=CO; ΔE 25.1 ± 0.4 kcal/mol   Ea = 36.4 ± 0.3 kcal/mol
7. C=COCO.[C-]#C; ΔE 21.7 ± 0.3 kcal/mol   Ea = 63.2 ± 0.3 kcal/mol

C#CP(C)C.C=C[O-]
1. C=CO.[C-]#CP(C)C; ΔE 2.7 ± 0.6 kcal/mol   Ea = 3.8 ± 0.6 kcal/mol
2. [CH-]=C(OC=C)P(C)C; ΔE 19.2 ± 0.6 kcal/mol   Ea = 20.1 ± 0.6 kcal/mol

C#CCC(=O)OC.C=[N+]([O-])[O-]
1. C#C/C=C(/[O-])OC.C=[N+]([O-])O; ΔE 2.9 ± 0.8 kcal/mol   Ea = 6.2 ± 0.8 kcal/mol
2. C#C/C=C(/[O-])OC.C[N+](=O)[O-]; ΔE -7.7 ± 0.8 kcal/mol   Ea = 11.9 ± 0.8 kcal/mol
3. C#CCC([O-])(OC)OCN=O; ΔE -7.0 ± 0.8 kcal/mol   Ea = 31.7 ± 0.8 kcal/mol

C#CC(=C)C.C=C[O-]
1. C=CO.[C-]#CC(=C)C; ΔE 4.1 ± 0.3 kcal/mol   Ea = 4.7 ± 0.3 kcal/mol
2. C=CO/C=[C-]\C(=C)C; ΔE 9.5 ± 0.3 kcal/mol   Ea = 19.7 ± 0.3 kcal/mol
3. C#C[C-](C)COC=C; ΔE 20.2 ± 0.3 kcal/mol   Ea = 21.3 ± 0.3 kcal/mol
4. [CH-]=C(OC=C)C(=C)C; ΔE 15.6 ± 0.3 kcal/mol   Ea = 23.1 ± 0.3 kcal/mol
5. C#CC(=C)[CH2-].CC=O; ΔE 18.1 ± 0.4 kcal/mol   Ea = 26.1 ± 0.3 kcal/mol